Calculated relative energies of isomers, kJ/mol (gas phase, electronic energies; best shapes found; from a machine-learned potential)

CC(=S)CON(C)C  0
C=C(S)CON(C)C  17 ± 2
C=C(S)[CH-]O[NH+](C)C  244 ± 2

CC1(N)CC/C(=C\O)C1  0
C=C1CC(C)(C)NC1O  7 ± 3
C=C(C=O)CC(C)(C)N  19 ± 3
CC(C)(N)CC1=COC1  139 ± 3
CC(C)(N)/C=C1\CC1O  160 ± 3

CCC1=CP(C)CN1C  0
CC[C@]12[C@@H](C)P1CN2C  103 ± 3
CCC1C=P(C)=CN1C  217 ± 3

O=C([SiH3])/C=C1\CCC1Br  0
O/C([SiH3])=C\C1=C(Br)CC1  7 ± 3
O/C([SiH3])=C/C1=C(Br)CC1  15 ± 3
O=C([SiH3])C#CCCCBr  40 ± 3
CCC(Br)C#CC(=O)[SiH3]  48 ± 3
OC([SiH3])=C=C1CCC1Br  74 ± 3

NCC(/C=C/O)=N/O  0
NCC(/C=C/O)=N\O  15 ± 2
NC/C(=N/O)C1CO1  79 ± 2
NC/C(=C/CO)N=O  88 ± 2
NC/C=C/CON=O  125 ± 2
NC[C@H](N=O)[C@H]1CO1  157 ± 2
[NH2+]=C/C(=C/CO)N[O-]  222 ± 9

CN(C)/C=C/C=C/O[SiH3]  0
CN(C)C1CC([SiH3])=CO1  39 ± 3
CN(C)/C=C/C([SiH3])C=O  71 ± 3
CN(C)/C=C/C([SiH3])=C/O  82 ± 3
C[N+](C)=C/C=C(/[SiH3])C[O-]  254 ± 3

CC(=O)/C=C/C(C=O)CCl  0
C/C(O)=C/C=C(\C=O)CCl  9 ± 3
C=C(O)/C=C/C(C=O)CCl  43 ± 3
C/C(O)=C/[C@H]1[C@H](Cl)[C@H]1C=O  61 ± 3
C/C(O)=C/[C@H]1[C@H](Cl)[C@@H]1C=O  62 ± 3

CC1=C[C@H](P)C[C@H]1C  0
C=CC(P)/C(C)=C/C  88 ± 2
C=C[C@]1(C)[C@@H](C)[C@@H]1P  109 ± 2
C[C@H]1C[C@@H]2[C@H](P)[C@]12C  123 ± 2

CCNC1=CC=NC1  0
CC/N=C1/CC=NC1  18 ± 2
CCN1[C@H]2CC=N[C@H]21  87 ± 2
CC/N=C1\[CH-][NH+]=CC1  128 ± 2

COCC(/C=C/C=O)ON=O  0
COC/C=C\C(C=O)[N+](=O)[O-]  19 ± 3
COC/C=C\C(C=O)ON=O  25 ± 3